Easiest reactions found, calculated (gas phase, electronic energies; reactants and products apart; closed-shell steps only)

Start: COP(=O)(C/C=C/CSC)OC
  C=CCCP(=O)(OC)OC.C=S   barrier 46 ± 1 kcal/mol, energy change 27 ± 1 kcal/mol
  CO.CO/[P+]([O-])=C\C=C\CSC   barrier 73 ± 1 kcal/mol, energy change 65 ± 1 kcal/mol
  COP(=O)(OC)[C@H]1C[C@H]1CSC   barrier 104 ± 1 kcal/mol, energy change 5 ± 1 kcal/mol

Start: CC(=S)C(N=C=O)ON
  CC1SC(=O)N=C1ON   barrier 32 ± 1 kcal/mol, energy change -23 ± 1 kcal/mol
  C/C(S)=C(\N=C=O)ON   barrier 49 ± 1 kcal/mol, energy change -1 ± 1 kcal/mol
  CC(=S)C1N=C(O)NO1   barrier 49 ± 1 kcal/mol, energy change 1 ± 1 kcal/mol
  Cc1sc(=O)[nH]c1ON   barrier 51 ± 1 kcal/mol, energy change -18 ± 1 kcal/mol
  C=C(S)C(N=C=O)ON   barrier 63 ± 1 kcal/mol, energy change 3 ± 1 kcal/mol
  CC(=S)C1NC(=O)NO1   barrier 69 ± 1 kcal/mol, energy change -11 ± 1 kcal/mol

Start: NOC(F)C=S
  F/C=C/S.N=O   barrier 42 ± 1 kcal/mol, energy change 32 ± 1 kcal/mol
  NO[C@H]1S[C@@H]1F   barrier 47 ± 1 kcal/mol, energy change 4 ± 1 kcal/mol
  N.O=C(F)C=S   barrier 61 ± 1 kcal/mol, energy change -40 ± 1 kcal/mol
  F.NOC=C=S   barrier 63 ± 1 kcal/mol, energy change 26 ± 1 kcal/mol

Start: CC/N=N/[C@H](C)[C@](F)(S)C=O
  CCN1N=C(C)[C@](F)(S)[C@H]1O   barrier 36 ± 1 kcal/mol, energy change -17 ± 1 kcal/mol
  CC/N=N/C(C)C(=S)C=O.F   barrier 46 ± 1 kcal/mol, energy change 8 ± 1 kcal/mol
  CC/N=N/C(C)C(F)=S.[C-]#[O+].[H][H]   barrier 62 ± 1 kcal/mol, energy change 27 ± 1 kcal/mol
  CCN/N=C(\C)C(F)(S)C=O   barrier 66 ± 1 kcal/mol, energy change -3 ± 1 kcal/mol
  C=O.CC/N=N/C(C)=C(/F)S   barrier 76 ± 1 kcal/mol, energy change 24 ± 1 kcal/mol
  C/C=N\N1OC[C@@](F)(S)[C@H]1C   barrier 79 ± 1 kcal/mol, energy change 27 ± 1 kcal/mol

Start: F[C@H]1[C@@H]2S[C@H]1C[C@@H]2CCl
  F[C@@H]1C[C@H](CCl)[C@H]2S[C@H]21   barrier 55 ± 1 kcal/mol, energy change -8 ± 1 kcal/mol
  F[C@@H]1C=C[C@H](CCl)[C@H]1S   barrier 56 ± 2 kcal/mol, energy change -2 ± 1 kcal/mol
  C=C1C[C@@H]2S[C@H]1[C@@H]2F.Cl   barrier 63 ± 1 kcal/mol, energy change 18 ± 1 kcal/mol

Start: C#CC1=C(CC)CCN1C
  C=C=C1/C(=C/C)CCN1C   barrier 47 ± 1 kcal/mol, energy change -1 ± 1 kcal/mol
  C#C[C@]12[C@H](C)[C@H]1CCN2C   barrier 71 ± 2 kcal/mol, energy change 12 ± 1 kcal/mol
  C#C[C@]12[C@@H](C)[C@H]1CCN2C   barrier 75 ± 2 kcal/mol, energy change 17 ± 1 kcal/mol

Start: C=C1B(C(C)(N)N)C1(C)C
  C=C=C(C)B(C)C(C)(N)N   barrier 32 ± 1 kcal/mol, energy change -19 ± 1 kcal/mol
  C=C1[B-]2(CC2(N)[NH3+])C1(C)C   barrier 60 ± 1 kcal/mol, energy change 23 ± 1 kcal/mol
  C#CB(C(C)C)C(C)(N)N   barrier 65 ± 2 kcal/mol, energy change -18 ± 1 kcal/mol

Start: OOC/C=C\B(O)O
  C=CCOOB(O)O   barrier 54 ± 1 kcal/mol, energy change -23 ± 1 kcal/mol

Start: OOC/C=C/c1ccco1
  OC[C@H]1O[C@@H]1c1ccco1   barrier 44 ± 2 kcal/mol, energy change -46 ± 1 kcal/mol
  c1coc(CC2COO2)c1   barrier 69 ± 1 kcal/mol, energy change 8 ± 1 kcal/mol

Start: CC(=O)OC/C=C/CP(C)(C)=O
  CC(=O)OC/C=C/C=P(C)(C)O   barrier 58 ± 1 kcal/mol, energy change 31 ± 1 kcal/mol
  CC(=O)OCC/C=C/P(C)(C)=O   barrier 85 ± 1 kcal/mol, energy change 0 ± 1 kcal/mol
  C#CCOC(C)=O.C=P(C)(C)O   barrier 92 ± 1 kcal/mol, energy change 75 ± 1 kcal/mol
  CC(=O)OCC1C=C[PH](C)(C)O1   barrier 94 ± 1 kcal/mol, energy change 42 ± 1 kcal/mol
  CP(C)(=O)C/C=C/C=O.C[C]O   barrier 105 ± 1 kcal/mol, energy change 78 ± 1 kcal/mol
  CC(=O)OCC1CC=P(C)(C)O1   barrier 106 ± 1 kcal/mol, energy change 37 ± 1 kcal/mol

Start: N=C1O[C@]2(N)CC[C@H]1C2=O
  N=C1CCC(C(=N)O)C1=O   barrier 46 ± 1 kcal/mol, energy change -3 ± 1 kcal/mol
  N#C[C@H]1CC[C@@](N)(O)C1=O   barrier 66 ± 1 kcal/mol, energy change -5 ± 1 kcal/mol
  N=C1C=CCC(N)(C=O)O1   barrier 79 ± 1 kcal/mol, energy change 10 ± 1 kcal/mol

Start: C1SC1N1CO1.CC1=C2N(N)N2O1
  CC1(OC/N=C/C[S-])ON=C1N=[NH2+]   barrier 23 ± 2 kcal/mol, energy change -111 ± 2 kcal/mol